Calculated reaction path (gas phase, no zero-point energy; from a machine-learned potential, ±0.5 kcal/mol)

CC1=CNC[SiH2]1 → CC1C=[NH+]C[SiH-]1 ([1,2] hydrogen shift)

Start (Å)
C -0.207 -2.090 0.840
C -0.096 -0.695 0.299
C -1.111 -0.078 -0.342
N -1.010 1.250 -0.745
C 0.372 1.753 -0.740
Si 1.271 0.537 0.405
H 0.642 -2.702 0.536
H -1.114 -2.579 0.482
H -0.233 -2.102 1.931
H -2.071 -0.551 -0.530
H -1.551 1.481 -1.563
H 0.810 1.693 -1.741
H 0.402 2.792 -0.420
H 1.512 1.091 1.758
H 2.582 0.107 -0.125

Saddle point (Å), 65 kcal/mol above the start
C 0.060 -2.048 0.774
C 0.081 -0.678 0.166
C -0.979 -0.106 -0.452
N -0.979 1.232 -0.727
C 0.347 1.836 -0.695
Si 1.426 0.847 0.535
H 0.932 -2.639 0.497
H -0.827 -2.596 0.451
H 0.038 -1.995 1.864
H -1.905 -0.642 -0.640
H -1.656 1.583 -1.382
H 0.845 1.729 -1.664
H 0.281 2.899 -0.467
H 1.048 0.999 1.967
H 1.483 -0.515 -0.181

Product (Å), 38 kcal/mol from the start
C 0.235 -2.005 0.788
C 0.321 -0.738 -0.041
C -0.930 -0.066 -0.285
N -0.889 1.162 -0.703
C 0.440 1.794 -0.739
Si 1.494 0.790 0.610
H 1.230 -2.417 0.940
H -0.381 -2.778 0.320
H -0.179 -1.789 1.773
H -1.912 -0.500 -0.107
H -1.739 1.651 -0.939
H 0.862 1.672 -1.741
H 0.317 2.857 -0.544
H 0.516 1.177 1.721
H 0.813 -0.901 -1.007

Changing bonds at start, saddle and product (Å; atoms numbered as listed): Si6-H15 1.48, 1.54, 2.44; C2-H15 2.83, 1.45, 1.10


CS(=O)(=O)CC(=O)Cl → CS(=O)(=O)C=C=O.Cl (loss of hydrogen chloride)

Start (Å)
C -0.234 -1.079 -0.016
C 0.176 -0.970 -1.459
O 0.705 -0.046 -1.978
Cl -0.161 -2.458 -2.358
S -0.703 0.474 0.748
C 0.768 1.441 0.767
O -1.041 0.136 2.097
O -1.660 1.099 -0.110
H -1.112 -1.712 0.099
H 0.582 -1.521 0.557
H 1.518 0.934 1.367
H 0.482 2.380 1.238
H 1.099 1.602 -0.253

Saddle point (Å), 51 kcal/mol above the start
C -0.024 -0.880 -0.227
C 0.195 -0.572 -1.582
O 0.303 -0.148 -2.619
Cl -0.829 -3.069 -1.732
S -0.640 0.525 0.701
C 0.799 1.455 1.121
O -1.189 -0.017 1.896
O -1.422 1.288 -0.220
H -0.773 -1.835 -0.503
H 0.814 -1.407 0.221
H 1.456 0.840 1.730
H 0.439 2.305 1.697
H 1.287 1.797 0.213

Product (Å), 16 kcal/mol from the start
C 0.300 -0.478 -1.056
C 0.546 -0.010 -2.268
O 0.764 0.398 -3.320
Cl -0.053 -2.982 1.536
S -0.664 0.518 -0.015
C 0.477 1.170 1.158
O -1.560 -0.342 0.709
O -1.174 1.595 -0.807
H -0.877 -2.004 1.351
H 0.602 -1.470 -0.761
H 0.938 0.340 1.687
H -0.102 1.785 1.844
H 1.222 1.763 0.636

Changing bonds at start, saddle and product (Å; atoms numbered as listed): C1-H9 1.09, 1.24, 3.08; C2-Cl4 1.77, 2.70, 4.86; Cl4-H9 2.74, 1.74, 1.29


CCCC(C)CCl → C=C(C)CCC.Cl (loss of hydrogen chloride)

Start (Å)
C 2.040 -0.711 1.033
C 1.505 0.633 0.555
C 0.498 0.513 -0.586
C -0.785 -0.239 -0.239
C -1.584 0.475 0.849
C -1.679 -0.388 -1.457
Cl -0.942 -1.406 -2.731
H 2.821 -0.577 1.781
H 1.257 -1.322 1.481
H 2.464 -1.274 0.201
H 1.062 1.173 1.393
H 2.339 1.247 0.209
H 0.980 0.015 -1.430
H 0.219 1.515 -0.929
H -0.536 -1.245 0.107
H -1.014 0.549 1.773
H -1.840 1.488 0.533
H -2.510 -0.055 1.072
H -1.882 0.580 -1.913
H -2.621 -0.866 -1.199

Saddle point (Å), 58 kcal/mol above the start
C 1.879 -0.623 0.805
C 1.438 0.817 0.590
C 0.429 0.968 -0.546
C -0.851 0.186 -0.341
C -1.608 0.359 0.953
C -1.510 -0.347 -1.452
Cl -0.781 -2.742 -1.380
H 2.639 -0.685 1.581
H 1.048 -1.263 1.104
H 2.292 -1.047 -0.111
H 1.017 1.224 1.512
H 2.304 1.437 0.354
H 0.889 0.646 -1.482
H 0.165 2.022 -0.664
H -0.584 -1.015 -0.457
H -0.984 0.114 1.810
H -1.927 1.397 1.060
H -2.488 -0.280 0.981
H -1.060 -0.325 -2.432
H -2.513 -0.738 -1.380

Product (Å), 13 kcal/mol from the start
C 1.792 -0.534 0.668
C 1.376 0.924 0.557
C 0.344 1.168 -0.546
C -0.941 0.405 -0.379
C -1.646 0.545 0.937
C -1.454 -0.330 -1.373
Cl -0.186 -3.533 -0.707
H 2.569 -0.669 1.419
H 0.950 -1.167 0.950
H 2.174 -0.907 -0.283
H 0.980 1.271 1.513
H 2.251 1.543 0.348
H 0.782 0.922 -1.515
H 0.103 2.236 -0.567
H -0.487 -2.284 -0.770
H -1.051 0.121 1.747
H -1.803 1.599 1.177
H -2.612 0.046 0.923
H -0.947 -0.415 -2.326
H -2.403 -0.837 -1.266

Changing bonds at start, saddle and product (Å; atoms numbered as listed): C4-H15 1.09, 1.24, 2.76; C6-Cl7 1.79, 2.50, 3.51; Cl7-H15 2.87, 1.97, 1.29